Lowest calculated barriers found (electronic energies, gas phase; products apart; closed-shell steps only; machine-learned potential)

C/N=C(/CCCl)OC

| product | barrier (kcal/mol) | reaction energy (kcal/mol) | kind |
|---|---|---|---|
| C.C=NC(=O)CCCl | 68.4 ± 0.6 | 0.8 ± 0.6 | loss of methane |

* * *

N=C1NNC2CON12

| product | barrier (kcal/mol) | reaction energy (kcal/mol) | kind |
|---|---|---|---|
| C=O.N=c1nc[nH][nH]1 | 36.5 ± 2.1 | -36.2 ± 0.6 | retro-[2+2] cycloaddition |
| N#CN1OCC1NN | 76.1 ± 0.6 | 11.0 ± 0.6 |  |
| NC1=NC(C=O)NN1 | 82.5 ± 2.1 | -61.8 ± 0.6 |  |

* * *

CO/C(COC(C)=O)=N/CC1CCC1

| product | barrier (kcal/mol) | reaction energy (kcal/mol) | kind |
|---|---|---|---|
| COC/C(=N\CC1CCC1)OC.[C-]#[O+] | 110.6 ± 1.0 | 28.9 ± 1.0 | loss of carbon monoxide |

* * *

CC1(C)OC1(C)C(N)=O

| product | barrier (kcal/mol) | reaction energy (kcal/mol) | kind |
|---|---|---|---|
| CC1(C)OC1(C)C(=N)O | 51.1 ± 0.6 | 12.6 ± 0.6 | [1,3] hydrogen shift |
| CC(C)(C)C(=O)C(N)=O | 53.6 ± 0.6 | -15.8 ± 0.6 |  |
| C=C(C)C(C)(O)C(N)=O | 57.3 ± 0.6 | -5.5 ± 0.6 |  |
| C=C(C)O/C(C)=C(/N)O | 57.5 ± 0.7 | 24.2 ± 0.6 |  |
| C=C(C(N)=O)C(C)(C)O | 63.3 ± 0.6 | -6.4 ± 0.6 |  |
| CC(=O)C(C)(C)C(N)=O | 66.3 ± 2.1 | -17.9 ± 0.6 |  |
| CC(C)OC1(C)OC1=N | 81.0 ± 0.6 | 32.5 ± 0.6 |  |